Addition: 15 computed examples (gas phase, electronic energies; relative to separate molecules; closed-shell steps only)

barrier, reaction energy in eV
C1=CCSN=1.S=C1NNO1>>C1=C(SC2=NNO2)NSC1  -0.10 ± 0.09  -2.82 ± 0.09
C=C(N)SC=O.N=C(CN)CBr>>N=C(CC(N)(CN)CBr)SC=O  0.81 ± 0.04  -0.91 ± 0.04
CCO.N#CCCCCl>>CCOC(=N)CCCCl  2.32 ± 0.03  -0.52 ± 0.03
CC(=O)C(C)Cl.P>>C[C@H](Cl)[C@@H](C)OP  2.67 ± 0.02  -0.72 ± 0.02
B.ClCCc1ccccc1>>BC1(CCCl)C=CCC=C1  1.72 ± 0.03  0.07 ± 0.03
C=CO.N#Cc1ccc(CCCl)cc1>>N#CC1=CC=C(CCCl)C(CC=O)C1  2.00 ± 0.04  0.02 ± 0.04
CC(=O)NC(C)Cl.CCO>>CCO[C@@](C)(O)N[C@@H](C)Cl  1.72 ± 0.03  -0.08 ± 0.03
N=C1CSC1F.SC#CC1CC1>>N[C@@]1(C(=C=S)C2CC2)CS[C@@H]1F  0.38 ± 0.04  -1.46 ± 0.04
C/C(Cl)=N/O.CC(=S)C(C)=S>>C=C(SC(C)(Cl)NO)C(C)=S  1.33 ± 0.03  -0.14 ± 0.03
BO.ClCCc1ccncc1>>OB[C@@H]1C=NC=C[C@H]1CCCl  1.48 ± 0.04  0.02 ± 0.03
Cl.O=CCCCl>>OC(Cl)CCCl  1.03 ± 0.02  -0.53 ± 0.02
CC(Cl)C=O.c1cc[nH]c1>>C/C(Cl)=C\OC1CC=CN1  1.78 ± 0.03  0.51 ± 0.03
C=CC(=C)OC.SCCCl>>C=C(OC)C(C)[SH+][CH-]CCl  2.07 ± 0.03  1.28 ± 0.03
C=C(C)C(C)Cl.C=CC(=C)C>>CC(C)=CCC/C(C)=C(\C)Cl  3.47 ± 0.03  -0.99 ± 0.03
C#CC(C)Cl.CO>>CO/C=C/C(C)Cl  1.86 ± 0.02  -1.55 ± 0.02